Calculated reactions and barriers (electronic energies, gas phase; products apart; closed-shell steps only)

C[C@@H](OC[N:1]([CH3:2])[OH:3])[C@@H]1CO1>>C[C@@H](OC[N:1]=[CH2:2])[C@@H]1CO1.[OH2:3]
broken N1-O3, C2-H4; formed O3-H4
barrier 64.5 ± 0.7 kcal/mol   ΔE -16.9 ± 0.7 kcal/mol

C[C@@H](O[CH2:1][N:2](C)[OH:3])[C@@H]1CO1>>C[C@@H](O/[CH:1]=[N:2]/C)[C@@H]1CO1.[OH2:3]
broken C1-H4, N2-O3; formed O3-H4
barrier 66.2 ± 0.7 kcal/mol   ΔE -29.5 ± 0.7 kcal/mol

C[C@@H](OCN(C)O)[C@@H:1]1[CH2:2][O:3]1>>CC(OCN(C)O)[C:1]([CH3:2])=[O:3]
broken C1-H4, C2-O3; formed C2-H4
barrier 67.2 ± 2.1 kcal/mol   ΔE -25.4 ± 0.7 kcal/mol

CN(O)CO[C@H:1](C)[C@@H:2]1C[O:3]1>>CN(O)CO/[C:1](C)=[CH:2]\C[OH:3]
broken C1-H4, C2-O3; formed O3-H4
barrier 70.2 ± 0.7 kcal/mol   ΔE -6.7 ± 0.7 kcal/mol

C[C@@H](O[CH2:1][N:2](C)[OH:3])[C@@H]1CO1>>C[C@@H](O[C@H:1]([NH:2]C)[OH:3])[C@@H]1CO1
broken C1-H4, N2-O3; formed C1-O3, N2-H4
barrier 82.2 ± 0.7 kcal/mol   ΔE -37.8 ± 0.7 kcal/mol